Calculated relative energies of isomers, kcal/mol (electronic energies, gas phase; best shapes found)

B[C@@]12CCOC[C@@H]1C2  0.0
BC1CCOCC1=C  0.8 ± 0.6
BC(CC=O)C(=C)C  3.8 ± 0.6
BC(C=C)C(=C)CO  8.7 ± 0.6
C[C@@]12B[C@@H]1CCOC2  10.8 ± 0.6

C[C@@H]1/C(=C\CCl)[C@@]1(C)C=O  0.0
C[C@@H]1/C(=C\CCl)[C@]1(C)C=O  1.0 ± 0.7
C[C@@H](C#CCCl)[C@@H](C)C=O  1.5 ± 0.7
C/C(=C\O)C(C)C#CCCl  8.7 ± 0.7
C/C(=C\O)C1(C)C=C1CCl  26.1 ± 0.7
C[C@@H]([C]O)[C@@H](C)C#CCCl  53.2 ± 0.7

NC1[SiH2]CCC1=O  0.0
NC1=C(O)CC[SiH2]1  0.1 ± 0.5
NC1[SiH2]CC=C1O  7.0 ± 0.5
N[C@@H]1[SiH2]C[C@@H]1C=O  21.6 ± 0.5
NC1[SiH-]CCC1=[OH+]  38.4 ± 0.5
N/C=[SiH]/CCC=O  39.0 ± 0.5

C=C/C(C(C)N)=[N+](\[S-])PCS  0.0
C=C=C(C(C)N)N(S)PCS  14.0 ± 0.8
C=C=C(C(C)N)N(S)[PH2]1CS1  34.2 ± 0.8

C1=CCNC=C1  0.0
NC1C=CC=C1  2.9 ± 0.4
C=C/C=C\C=N  10.8 ± 0.4
C1=C[C@@H]2N[C@@H]2C1  14.2 ± 0.4
C1=CCC=[NH+][CH-]1  21.3 ± 0.4

CC(=O)/N=C1/C[C@@H]2C=CC[C@H]1C2  0.0
CC(=O)NC1=C[C@@H]2C=CC[C@H]1C2  0.6 ± 0.8
CC(=O)/N=C1\[C@H]2CC[C@@H]3[C@H](C2)[C@H]13  4.8 ± 0.8
CC(=O)/N=C1/[C@H]2CC[C@@H]3[C@H](C2)[C@H]13  5.1 ± 0.8
C[C@H]1N=C2[C@H]3CC=C[C@H](C3)[C@@H]2O1  16.6 ± 0.8
C=C[C@@H]1[C@@H]2CC=C(NC(C)=O)[C@H]12  21.0 ± 0.8

C=C(CC#N)C1=C(Br)CC1C  0.0
CC1CC(Br)=C1C1=CC(=N)C1  21.4 ± 0.8
C=C(C=C=N)C1=C(Br)CC1C  24.5 ± 0.8
CC1C=C(Br)C1=C1CC(=N)C1  28.2 ± 0.8
C[C@@]12C[C@@]1(Br)C2=C1CC(=N)C1  54.1 ± 0.8

CC(=N)C(O)CO  0.0
C/C(CCO)=N\O  28.3 ± 0.5
C/C(=C/CO)NO  42.8 ± 0.5

CC[C@@]12CCO[C@@H]1CC2=O  0.0
CC[C@H]1CCO[C@@H]1C=C=O  4.9 ± 0.4
C=C[C@@]1(CC)C(=O)C[C@H]1O  11.4 ± 0.4
CC[C@@]12CCO[C@@H]1C=C2O  12.6 ± 0.4
CCC1(CCO)C=CC1=O  12.9 ± 0.4

N=C1C#CC(=O)[SiH2]O1  0.0
N=C=C=C1O[SiH2]C1=O  5.4 ± 0.6
N=C(C#CC=O)[O+]=[SiH-]  14.4 ± 0.6